Loss of methylamine: 6 computed examples (gas phase, no zero-point energy; closed-shell steps only; ±0.6 kcal/mol)

(barrier; kcal/mol)
C=C(O)CC(O)NC | C=C(O)CC=O.CN | 34.5
CN[C@](C)(N[SiH3])[C@H](C)Br | C/C(=N\[SiH3])C(C)Br.CN | 45.4
CNN1COC(=O)C1C | CC1=NCOC1=O.CN | 55.5
CN[C@](C)(N[SiH3])[C@H](C)Br | C=C(N[SiH3])C(C)Br.CN | 72.2
C=N[C@H](C)[C@@H](C)NC | C=CC(C)N=C.CN | 73.9
C[Si](C)(CN)C(N)N | C=[Si](C)C(N)N.CN | 90.9